[R]C1C=CCC1 with formic acid (addition): computed barriers for 12 substituents R (gas phase, electronic energies; relative to separate molecules; lowest routes found; from a machine-learned potential, ±0.5 kcal/mol)

R = ethynyl: C#CC1C=CCC1.O=CO → C#C[C@H]1CC=C[C@@H]1C(O)O

| R | barrier (kcal/mol) | reaction energy (kcal/mol) |
|---|---|---|
| methoxycarbonyl | 41 | -5 |
| carboxy | 42 | -4 |
| fluoro | 44 | -4 |
| propargyl | 41 | -4 |
| hydroxymethyl | 46 | -2 |
| formyl | 41 | -4 |
| ethynyl | 44 | -4 |
| cyanomethyl | 42 | -4 |
| H | 41 | -4 |
| hydroxy | 41 | -4 |
| bromo | 45 | -1 |
| 2-thienyl | 44 | -4 |